Computed reactions, easiest found (gas phase, electronic energies; relative to separate molecules; products apart, ions in contact; closed-shell steps only)

# C=NC1CCC(=N)C1=O
1. N=C1CCC2=NCOC12; activation energy 243 ± 3 kJ/mol, ΔE -1 ± 3 kJ/mol
2. C=NC([C]O)CCC#N; activation energy 290 ± 3 kJ/mol, ΔE +214 ± 3 kJ/mol
# Br.N=C(C(=O)Cl)C1=CC1
1. [Br-].[NH3+]C(C(=O)Cl)=C1C=C1; activation energy 270 ± 3 kJ/mol, ΔE -64 ± 3 kJ/mol
# C[C@H]1POC[C@@]1(C)Cl
1. C=C1COPC1C.Cl; activation energy 207 ± 2 kJ/mol, ΔE +83 ± 2 kJ/mol
2. CC1=COPC1C.Cl; activation energy 212 ± 2 kJ/mol, ΔE +62 ± 2 kJ/mol
3. C[C@@H]1COP[C@]1(C)Cl; activation energy 252 ± 2 kJ/mol, ΔE +1 ± 2 kJ/mol
4. C[C@H]1[C@@H](C)PO[C@H]1Cl; activation energy 258 ± 2 kJ/mol, ΔE -6 ± 2 kJ/mol
5. C.CC1(Cl)C=POC1; activation energy 377 ± 9 kJ/mol, ΔE +57 ± 2 kJ/mol
# C[C@]1(F)C[C@H]1N.N#C[C-]1[S+]2OC12F
1. C[C@]1(F)C[C@H]1NC(=N)[C-]1[S+]2OC12F; activation energy 215 ± 4 kJ/mol, ΔE -77 ± 4 kJ/mol